Calculated relative energies of isomers, kJ/mol (electronic energies, gas phase; best shapes found; ±3 kJ/mol)

CC1=NCN(C)C1  0
CN(C)CCC#N  5
C=C=NCN(C)C  122
C#C[N-]C[NH+](C)C  298

NOC(Cl)N1CCOC1  0
C=NCCOC(Cl)ON  51
NOC(Cl)[NH+]1C[CH-]OC1  348

NONNC1CBCC(=O)O1  0
NONN[C@H]1C[BH2-][C@H](C#[O+])O1  209
NON/[NH+]=C/C[BH2-]C1OC1=O  214
NON/N=C/C[BH2-]C(O)C#[O+]  219

NC(=O)CN(C=O)CCl  0
O=C1CN(CCl)C(O)N1  24
N=C(O)CN(C=O)CCl  59
NC(=O)C/N=C/OCCl  72
N/C(O)=C/N(C=O)CCl  86
N/C(O)=C\N(C=O)CCl  97